Calculated reactions (gas phase, electronic energies; closed-shell steps only; machine-learned potential)

{
  "reactant": "C=C(OC)C1=NCCN1C",
  "reactions_kcal_mol": [
    {
      "product": "C=[N+]1CC[N-]/C1=C(/C)OC",
      "barrier": 61,
      "error": 1,
      "type": "[1,5] hydrogen shift"
    },
    {
      "product": "C.C=C(OC)C1=NCC=N1",
      "barrier": 76,
      "error": 2,
      "type": "loss of methane"
    },
    {
      "product": "C=C(OC)C(/N=C\\C)=N\\C",
      "barrier": 86,
      "error": 1
    },
    {
      "product": "CO/C(C)=C1/[N-]CC=[N+]1C",
      "barrier": 86,
      "error": 1,
      "type": "[1,5] hydrogen shift"
    },
    {
      "product": "C=NCC/N=C\\C(=C)OC",
      "barrier": 96,
      "error": 2
    }
  ]
}